Loss of propene: 12 computed examples (electronic energies, gas phase; closed-shell steps only)

(barrier; kcal/mol)
C=CCC(N)[SiH3] | C=CC.N=C[SiH3] | 47 ± 1
CCCS/C=C(\C)O | C=CC.CC(O)C=S | 51 ± 1
C=CCCCN | C=CC.C=CN | 55 ± 2
CCN(/C=C\OC)C(C)C | C=CC.CC/N=C/COC | 56 ± 1
C=CCC(N)C[SiH3] | C=CC.N/C=C/[SiH3] | 57 ± 1
C#CCC(C)(CC=C)OC | C#C/C=C(\C)OC.C=CC | 57 ± 1
C=CCN1CCC1(O)Cl | C=CC.OC1(Cl)CC=N1 | 58 ± 1
CCCC(C=O)C(C)=O | C/C(O)=C\C=O.C=CC | 59 ± 1
C=CCC(N)CBr | C=CC.N/C=C\Br | 62 ± 1
C=CCC1CC1 | C1=CC1.C=CC | 71 ± 1
C=CC[C@H]1C[C@@H]1COC | C=CC.COCC1=CC1 | 71 ± 1
C=CC[C@H]1C[C@H]1CF | C=CC.FCC1C=C1 | 74 ± 1